Lowest calculated barriers found (electronic energies, gas phase; products apart; closed-shell steps only)

product, barrier, reaction energy (kcal/mol)

# C/N=C/CC(F)F
CN/C=C\C(F)F	64.0 ± 0.5	4.5 ± 0.5  ([1,3] hydrogen shift)
CN/C=C/C(F)F	64.8 ± 0.5	1.7 ± 0.5  ([1,3] hydrogen shift)
C/N=C/C=C\F.F	66.5 ± 0.5	20.4 ± 0.5  (loss of hydrogen fluoride)
C/N=C/C=C/F.F	66.6 ± 0.5	18.6 ± 0.5  (loss of hydrogen fluoride)
C/N=C/F.C=CF	87.9 ± 0.5	28.8 ± 0.5
C=N/C=C/C(F)F.[H][H]	91.5 ± 0.5	38.6 ± 0.5  (loss of hydrogen)
C/N=C/C(F)CF	100.3 ± 0.5	10.2 ± 0.5

# C/N=C(/CC(F)F)c1ccncc1
C=N/C(CC(F)F)=C1/C=CN=CC1	52.3 ± 1.0	28.1 ± 0.9  ([1,5] hydrogen shift)
CN/C(=C\C(F)F)c1ccncc1	58.9 ± 0.9	2.6 ± 0.9  ([1,3] hydrogen shift)
C=[NH+][C-](CC(F)F)c1ccncc1	71.5 ± 0.9	23.8 ± 0.9  ([1,2] hydrogen shift)

# C/N=C(/CCOC)C1CO1
CN/C(=C/COC)C1CO1	65.9 ± 0.7	0.7 ± 0.7  ([1,3] hydrogen shift)

# C/N=C(/[SiH3])CO
CNC(=[SiH2])CO	50.4 ± 0.5	12.3 ± 0.4  ([1,3] hydrogen shift)

# C/N=C(/CCC(=O)O)C1CCC1
CN/C(=C\CC(=O)O)C1CCC1	65.1 ± 0.8	3.4 ± 0.8  ([1,3] hydrogen shift)
C=N/C(=C\CCC)CCC(=O)O	69.1 ± 2.2	-2.8 ± 0.8

# C/N=C(\C)c1ccc(Cl)cc1
C=N/C(C)=C1/C=CC(Cl)=CC1	83.2 ± 0.8	32.5 ± 0.8  ([1,5] hydrogen shift)

# C#CC/C(CC)=N\C
C=NC1(CC)CC1=C	49.8 ± 0.6	5.9 ± 0.6
C=C=C.CC=C=NC	71.5 ± 0.6	30.6 ± 0.6
CC/C(=N/C)C1C=C1	72.9 ± 0.6	19.4 ± 0.6
C=C=C/C(CC)=N\C	73.3 ± 0.6	-4.4 ± 0.6  ([1,3] shift of a group)
C=C1CC/C(=N/C)C1	81.4 ± 0.6	-30.5 ± 0.6

# C/N=C(\CC1CO1)c1ccncc1
C/N=C(\C=C\CO)c1ccncc1	61.6 ± 0.9	-11.2 ± 0.9
C/N=C(\CC(C)=O)c1ccncc1	63.0 ± 2.2	-28.1 ± 0.9
C/N=C(\CCC=O)c1ccncc1	63.0 ± 2.2	-21.1 ± 0.9
C/N=C1\C[C@H]2O[C@H]2[C@@H]2C=C1CC=N2	96.7 ± 0.9	41.9 ± 0.9

# C/N=C(/C)F
C=C(F)NC	69.3 ± 0.4	9.2 ± 0.4  ([1,3] hydrogen shift)
CC#N.CF	87.2 ± 0.4	9.0 ± 0.3  (loss of fluoromethane)

# C/N=C(/C)OC(F)(F)F
C=C(NC)OC(F)(F)F	66.7 ± 0.6	8.3 ± 0.6  ([1,3] hydrogen shift)
C=NC(C)=O.FC(F)F	86.0 ± 0.6	13.2 ± 0.6

# CC/C(COC(F)(F)F)=N\C
CC/C(=C\OC(F)(F)F)NC	59.3 ± 0.8	2.0 ± 0.8  ([1,3] hydrogen shift)
C.C=NC(=C)COC(F)(F)F	82.1 ± 0.8	20.9 ± 0.8  (loss of methane)
C/C=C(\COC(F)(F)F)NC	91.8 ± 0.8	1.6 ± 0.8  ([1,3] hydrogen shift)
C/N=C1/COC(F)(F)C1C.F	97.1 ± 0.8	1.1 ± 0.8  (loss of hydrogen fluoride)

# CC/C(CC(=O)O)=N\C
CC/C(=C/C(=O)O)NC	73.7 ± 0.6	-6.1 ± 0.6
CC/C(C)=N\C.O=C=O	77.4 ± 0.6	-3.3 ± 0.6  (loss of carbon dioxide)
C.C=NC(=C)CC(=O)O	84.1 ± 0.7	23.3 ± 0.6  (loss of methane)
C/N=C1\CCC(O)(O)C1	88.2 ± 0.6	9.0 ± 0.6